Calculated reactions, lowest barriers found (gas phase, electronic energies; relative to separate molecules; products apart, ions in contact)

reactant: CCN1CC1S.O=C=C1SC1F
product: CCN1C[C@@H]1SC(=O)[C@@H]1S[C@@H]1F
reaction energy: -197 ± 4 kJ/mol
barrier: 104 ± 4 kJ/mol

reactant: CCN1CC1S.O=C=C1SC1F
product: CCN1C[C@@H]1SC(=O)[C@H]1S[C@@H]1F
reaction energy: -206 ± 4 kJ/mol
barrier: 111 ± 4 kJ/mol

reactant: CCN1CC1S.O=C=C1SC1F
product: CC[N+]1([S-])CC1S.O=C=C=CF
reaction energy: +74 ± 4 kJ/mol
barrier: 153 ± 9 kJ/mol

reactant: CCN1CC1S.O=C=C1SC1F
product: CC[N+]1=CC1S.[O-]C#CC(F)S
reaction energy: +255 ± 9 kJ/mol
barrier: 263 ± 10 kJ/mol

reactant: CC1(O)C=C1F.FC1[BH2-][NH2+]C1
product: CC1(O)C(F)C1[BH-]1[NH2+]CC1F
reaction energy: -255 ± 3 kJ/mol
barrier: 30 ± 3 kJ/mol

reactant: CC1(O)C=C1F.FC1[BH2-][NH2+]C1
product: CC1(O)CC1(F)[NH+]1[BH2-]C(F)C1
reaction energy: -200 ± 3 kJ/mol
barrier: 278 ± 3 kJ/mol

reactant: C[C@@H]1[SiH2][C@H](N)O[C@@H]1N
product: C[C@@H](C=N)[SiH2][C@H](N)O
reaction energy: +17 ± 2 kJ/mol
barrier: 193 ± 2 kJ/mol

reactant: C[C@@H]1[SiH2][C@H](N)O[C@@H]1N
product: C[C@@H]1[SiH-][C@H]([NH3+])O[C@@H]1N
reaction energy: +173 ± 3 kJ/mol
barrier: 241 ± 2 kJ/mol

reactant: C[C@@H]1[SiH2][C@H](N)O[C@@H]1N
product: C[C@@H](C=[NH2+])[SiH-][C@H](N)O
reaction energy: +130 ± 2 kJ/mol
barrier: 303 ± 2 kJ/mol